Substituent effects on [R]CCN=O ([1,3] hydrogen shift), computed (gas phase, no zero-point energy; lowest routes found; machine-learned potential)

R = formyl: O=CCCN=O → O=[NH+]C/C=C\[O-]

| R | barrier (kcal/mol) | reaction energy (kcal/mol) |
|---|---|---|
| methylthio | 41.7 ± 0.4 | 22.7 ± 0.4 |
| carboxy | 46.1 ± 0.5 | 32.5 ± 0.5 |
| carbamoyl | 46.0 ± 0.5 | 32.7 ± 0.5 |
| formyl | 42.6 ± 0.5 | 25.9 ± 0.4 |
| amino | 44.2 ± 0.4 | 28.3 ± 2.0 |
| methylsulfonyl | 48.2 ± 0.6 | 31.2 ± 0.6 |
| methoxycarbonyl | 45.9 ± 0.6 | 31.5 ± 0.6 |
| acetyl | 44.3 ± 0.5 | 29.3 ± 0.5 |
| nitro | 46.4 ± 0.5 | 30.3 ± 0.5 |
| dimethylamino | 43.8 ± 0.5 | 20.2 ± 2.1 |
| dihydroxyboryl | 44.1 ± 0.5 | 27.5 ± 0.5 |
| 2-thienyl | 40.0 ± 0.7 | 20.7 ± 2.1 |